Calculated reaction energies (electronic energies, gas phase; products apart; ±3 kJ/mol)

C=C/C=C(\C(=O)CC=C)[N+](=O)[O-]
→ C=C/C=C1\C(=O)CC2CON1O2: energy change -20 kJ/mol

C=C/C=C(\C=O)NC(C)=O
→ CC(=O)NC1=COCC=C1: energy change -1 kJ/mol  (ring closure (ring of 6))
→ C=C=C/C(=C\O)NC(C)=O: energy change 88 kJ/mol  ([1,5] hydrogen shift)
→ C=C/C=C1/N=C(C)OC1=O.[H][H]: energy change 50 kJ/mol  (loss of hydrogen)
→ C.C=C/C=C(\C=O)N=C=O: energy change 43 kJ/mol  (loss of methane)